Loss of hydrogen cyanide: 11 computed examples (electronic energies, gas phase; products apart, ions in contact; closed-shell steps only; from a machine-learned potential, ±2 kJ/mol)

(reaction energy; kJ/mol)
- FC12N=CC1=NO2 → C#N.N#CC(=O)F: -415
- C=NSC(=O)ON(C)CP → C#N.CN(CP)OC(O)=S: 2
- C=NC(C)/C=C/N → C#N.C/C=C/CN: 28
- C=NNC(=S)C(C)=O → C#N.CC(=O)C(=N)S: -30
- C=NC(C(C)=S)/C(C)=N\N → C#N.CC(=S)/C=C(\C)NN: 22
- CC1=NC(OC=N)CNC1 → C#N.CC1=NC(O)CNC1: 45
- CN(C=N)C(N)N → C#N.CNC(N)N: 72
- C=NC(=O)O → C#N.O[C]O: 211
- N#COC#CC=N → C#COC#N.C#N: 41
- N#CC[B-](O)(O)Cl → C#N.O[B-]1(Cl)CO1: 200
- N=CC1CNCNC1 → C#N.C1CNCNC1: 35